Calculated start, saddle point and product (electronic energies, gas phase; from a machine-learned potential, ±0.7 kcal/mol)

CCC1(C)CN=CC=C1C → CC[C@]1(C)C=NC=C[C@@H]1C ([1,5] hydrogen shift)

Reactant (Å):
C 1.4 -2.2 -0.3
C 0.3 -1.2 -0.7
C 0.2 0.1 0.2
C 1.6 0.8 0.2
C -0.1 -0.2 1.6
N -1.5 -0.7 1.8
C -2.4 -0.2 1.1
C -2.1 0.8 0.0
C -0.8 1.0 -0.4
C -0.5 1.9 -1.5
H 2.4 -1.8 -0.3
H 1.3 -3.1 -0.9
H 1.2 -2.6 0.8
H 0.5 -0.9 -1.7
H -0.7 -1.7 -0.6
H 2.0 1.0 -0.8
H 2.3 0.2 0.8
H 1.5 1.8 0.7
H -0.1 0.7 2.2
H 0.6 -0.9 2.1
H -3.4 -0.5 1.2
H -2.9 1.3 -0.4
H -0.0 1.4 -2.3
H -1.4 2.4 -1.9
H 0.2 2.7 -1.2

Transition state (Å), 43.0 kcal/mol above it:
C 1.2 -2.4 -0.3
C 0.3 -1.3 -0.7
C 0.3 -0.0 0.1
C 1.7 0.6 0.1
C -0.1 -0.2 1.6
N -1.4 -0.7 1.8
C -2.3 -0.4 0.9
C -2.1 0.6 -0.0
C -0.7 1.0 -0.2
C -0.5 2.2 -1.1
H 2.3 -2.1 -0.4
H 1.1 -3.3 -0.9
H 1.1 -2.6 0.8
H 0.5 -1.0 -1.8
H -0.8 -1.7 -0.7
H 2.1 0.8 -0.9
H 2.4 -0.1 0.6
H 1.7 1.5 0.7
H -0.5 1.2 1.3
H 0.6 -0.3 2.4
H -3.3 -0.8 1.1
H -2.9 1.1 -0.5
H -0.2 1.8 -2.1
H -1.3 2.8 -1.2
H 0.4 2.8 -0.7

Product (Å), at 4.0 kcal/mol:
C 1.4 -2.1 -0.4
C 0.4 -1.0 -0.7
C 0.3 0.1 0.3
C 1.7 0.8 0.5
C -0.1 -0.5 1.6
N -1.3 -0.8 2.0
C -2.3 -0.4 1.1
C -2.1 0.5 0.1
C -0.8 1.1 -0.1
C -0.6 1.7 -1.5
H 2.4 -1.8 -0.3
H 1.4 -2.9 -1.1
H 1.1 -2.6 0.6
H 0.7 -0.6 -1.7
H -0.6 -1.4 -0.9
H 2.1 1.1 -0.4
H 2.4 0.1 0.9
H 1.6 1.6 1.2
H -0.7 2.0 0.7
H 0.7 -0.8 2.3
H -3.3 -0.8 1.3
H -3.0 0.9 -0.5
H -0.8 1.0 -2.2
H -1.3 2.5 -1.6
H 0.4 2.1 -1.6

Bond lengths, start to saddle to product (Å; atoms in order): C5–H19 1.10, 1.46, 2.73; C9–H19 2.75, 1.46, 1.10